Calculated relative energies of isomers, eV (gas phase, no zero-point energy; best shapes found; ±0.03 eV)

isomer,energy
C=C1CS/C(=C(/C)F)N1,0.00
C=C=CNC(=S)C(C)F,0.55
C#CCSC(=N)C(C)F,1.05